Lowest calculated barriers found (electronic energies, gas phase; reactants and products apart; closed-shell steps only; machine-learned potential)

Start: C=C[C@H]1S[C@@]1(NC)OC
* C=CC(S)/C(=N\C)OC, barrier 171 ± 3 kJ/mol; ΔE = -27 ± 3 kJ/mol
* C=CC(=S)C(NC)OC, barrier 198 ± 3 kJ/mol; ΔE = 5 ± 3 kJ/mol
* CNC1(OC)C=CCS1, barrier 204 ± 3 kJ/mol; ΔE = -61 ± 3 kJ/mol
* C=CC1S/C1=N/C.CO, barrier 266 ± 3 kJ/mol; ΔE = 90 ± 3 kJ/mol


Start: CCCSN
* C=CC.NS, barrier 249 ± 2 kJ/mol; ΔE = 106 ± 2 kJ/mol
* CCC=S.N, barrier 249 ± 2 kJ/mol; ΔE = 37 ± 1 kJ/mol
* C=S=N.CC, barrier 365 ± 8 kJ/mol; ΔE = 174 ± 1 kJ/mol


Start: CC/C=C/N=C(/Br)C(C)NO
* CCC/C=N\C(Br)=C(\C)NO, barrier 201 ± 3 kJ/mol; ΔE = 6 ± 3 kJ/mol
* CC/C=C/N=C(/Br)C(C)=N.O, barrier 260 ± 3 kJ/mol; ΔE = -108 ± 3 kJ/mol


Start: CC#CC(=O)CC(C)=O
* C=C(C)OC(C)=C=C=O, barrier 175 ± 2 kJ/mol; ΔE = 53 ± 2 kJ/mol
* CC#CC(=O)/C=C(/C)O, barrier 248 ± 2 kJ/mol; ΔE = -22 ± 2 kJ/mol
* CC#C/C(O)=C/C(C)=O, barrier 253 ± 2 kJ/mol; ΔE = -21 ± 2 kJ/mol
* C#CC.CC(=O)C=C=O, barrier 303 ± 2 kJ/mol; ΔE = 91 ± 2 kJ/mol
* Cc1cc(=O)cc(C)o1, barrier 315 ± 2 kJ/mol; ΔE = -152 ± 2 kJ/mol


Start: C/N=C1\OC[C@H]1[C@H](C)F
* C=CC(C)F.CN=C=O, barrier 240 ± 3 kJ/mol; ΔE = -12 ± 3 kJ/mol
* C/C=C1\CO\C1=N/C.F, barrier 259 ± 3 kJ/mol; ΔE = 63 ± 3 kJ/mol
* C=CC1CO/C1=N\C.F, barrier 274 ± 3 kJ/mol; ΔE = 71 ± 3 kJ/mol
* CNC1=C(C(C)F)CO1, barrier 357 ± 3 kJ/mol; ΔE = 68 ± 3 kJ/mol


Start: C#CC(C)N=C.NC1(Br)C=CO1
* C#C/C(C)=N/C[C@H]1C[C@@](N)(Br)O1, barrier 129 ± 4 kJ/mol; ΔE = -169 ± 4 kJ/mol